Isomers by computed energy, kcal/mol (electronic energies, gas phase; best shapes found; from a machine-learned potential)

isomer,energy
S=C=C=CC1=COC1,0.0
S=C=C=C=C1COC1,11.1 ± 0.6
C=[O+]CC#CC#C[S-],53.7 ± 2.1

isomer,energy
C=C(C=C=O)C(C)=O,0.0
CC(=O)C1=CC(=O)C1,7.2 ± 0.3
C=C(O)C1=CC(=O)C1,14.2 ± 0.3
CC(=O)C1=CC(O)=C1,51.4 ± 0.4

isomer,energy
C=C(CC(C)=O)C1=CC1=S,0.0
C=C1C=C(C)OSC2=C1C2,26.8 ± 0.7
CC1=CC(C)=C2C=C2SO1,30.0 ± 0.7

isomer,energy
COC1C(C)(C)PC1(C)C,0.0
COC1(C(C)C)PC1(C)C,6.0 ± 0.7
COC(=C(C)C)C(C)CP,8.7 ± 0.7
COC(=C(C)C)C(C)(C)P,11.9 ± 0.7